Computed barriers and reaction energies (electronic energies, gas phase; products apart)

C/C(=C/[N+](=O)[O-:1])[NH2:2]>>CC(/C=[N+](/[O-])[OH:1])=[NH:2]
broken N2–H3; formed O1–H3
activation energy 12.9 ± 0.5 kcal/mol   ΔE 11.8 ± 0.5 kcal/mol

C/C(N)=[CH:1]/[N+]([O-])=[O:2]>>CC(N)=[C:1]=[N+]([O-])[OH:2]
broken C1–H3; formed O2–H3
activation energy 61.2 ± 0.5 kcal/mol   ΔE 46.0 ± 0.5 kcal/mol

C/C(N)=[CH:1]/[N+:2]([O-])=[O:3]>>C/C(N)=[CH:1]/[O:3][N:2]=O
broken C1–N2; formed C1–O3
activation energy 69.7 ± 2.1 kcal/mol   ΔE 9.6 ± 0.5 kcal/mol

CC(=C[CH2:2][NH2:3])[CH3:1]>>CC(C=[CH2:2])=[CH2:1].[NH3:3]
broken C1–H4, C2–N3; formed N3–H4
activation energy 53.0 ± 0.4 kcal/mol   ΔE 11.1 ± 0.4 kcal/mol

C[C:1](C)=C[CH2:2][NH2:3]>>C[C:1](C)(C=[CH2:2])[NH2:3]
broken C2–N3; formed C1–N3
activation energy 70.7 ± 0.5 kcal/mol   ΔE -1.6 ± 0.4 kcal/mol

C[C:1](C)=C[CH2:2]N>>C[CH:1](C)/C=[CH:2]/N
broken C2–H3; formed C1–H3
activation energy 78.6 ± 0.4 kcal/mol   ΔE -3.3 ± 0.4 kcal/mol

C[C:2](C)=[CH:1]C[NH2:3]>>C[CH:2](C)[CH:1]1C[NH:3]1
broken N3–H4; formed C1–N3, C2–H4
activation energy 81.5 ± 0.4 kcal/mol   ΔE 10.2 ± 0.4 kcal/mol

C/C(=[CH:1]/Oc1ccccc1)[CH2:2][O:3][CH3:4]>>CC([CH2:1]Oc1ccccc1)=[CH2:2].[O:3]=[CH2:4]
broken C2–O3, C4–H5; formed C1–H5
activation energy 53.0 ± 0.6 kcal/mol   ΔE 11.0 ± 0.5 kcal/mol

CO[CH2:3]/C(C)=C\[O:1][c:2]1ccccc1>>CO/[CH:3]=C(/C)C=[O:1].c1cc[cH:2]cc1
broken O1–C2, C3–H4; formed C2–H4
activation energy 70.5 ± 0.5 kcal/mol   ΔE 2.7 ± 0.5 kcal/mol

C/C(=C/c1cccc[cH:1]1)[OH:2]>>CC(/C=C1/C=CC=C[CH2:1]1)=[O:2]
broken O2–H3; formed C1–H3
activation energy 37.0 ± 0.4 kcal/mol   ΔE 19.5 ± 0.4 kcal/mol

C(/c1ccccc1)=[C:1](\[CH3:2])[OH:3]>>C(c1ccccc1)=[C:1]=[O:3].[CH4:2]
broken C1–C2, O3–H4; formed C2–H4
activation energy 90.4 ± 0.4 kcal/mol   ΔE 16.9 ± 0.4 kcal/mol